Computed activation energies (electronic energies, gas phase; relative to separate molecules)

From Br.COc1ccc(C=O)cc1
1. COc1ccc(C(O)Br)cc1; activation energy 11.3 ± 0.8 kcal/mol  (addition)
2. COC1(Br)C=CC(C=O)=CC1; activation energy 31.8 ± 0.8 kcal/mol  (addition)
3. CO[C@]1(Br)C=C[C@H](C=O)C=C1; activation energy 32.8 ± 0.8 kcal/mol  (addition)
4. COC1=C[C@@H](Br)[C@H](C=O)C=C1; activation energy 37.9 ± 0.8 kcal/mol  (addition)
5. COC1=CCC(Br)(C=O)C=C1; activation energy 45.0 ± 0.9 kcal/mol  (addition)
6. COC1=CC=C(C=O)CC1Br; activation energy 45.2 ± 0.8 kcal/mol  (addition)

---

From Br.CN(C)C=O
1. CN(C)C(O)Br; activation energy 3.0 ± 0.4 kcal/mol  (addition)
2. CN(C)C(=O)Br.[H][H]; activation energy 60.3 ± 0.4 kcal/mol

---

From Br.O=CC(=O)O
1. O=CC(O)(O)Br; activation energy 19.5 ± 0.4 kcal/mol  (addition)
2. OC1(O)OC1Br; activation energy 26.0 ± 0.5 kcal/mol
3. O=C(O)C(O)Br; activation energy 26.8 ± 0.4 kcal/mol  (addition)
4. O.O=CC(=O)Br; activation energy 28.5 ± 0.4 kcal/mol
5. O=C(O)C=[OH+].[Br-]; activation energy 36.1 ± 2.0 kcal/mol  (hydrogen transfer between molecules)
6. O=CBr.O=CO; activation energy 55.2 ± 0.4 kcal/mol

---

From Br.O=C[SiH3]
1. OC([SiH3])Br; activation energy 13.9 ± 0.3 kcal/mol  (addition)
2. O=C[SiH2]Br.[H][H]; activation energy 31.9 ± 0.3 kcal/mol

---

From Br.NC=O
1. NC(O)Br; activation energy 8.8 ± 0.3 kcal/mol  (addition)
2. Br.N=C=O.[H][H]; activation energy 51.9 ± 0.3 kcal/mol  (loss of hydrogen)

---

From Cl.O=CC1CO1
1. O[C@@H](Cl)[C@H]1CO1; activation energy 25.9 ± 0.4 kcal/mol  (addition)
2. O=CC(Cl)CO; activation energy 34.7 ± 0.4 kcal/mol

---

From CSC=O.Cl
1. CSC(O)Cl; activation energy 22.3 ± 0.4 kcal/mol  (addition)
2. CS.O=CCl; activation energy 29.4 ± 0.4 kcal/mol
3. CSC(=O)Cl.[H][H]; activation energy 68.0 ± 0.4 kcal/mol

---

From Cl.O=CCC(=O)O
1. O=CCC(O)(O)Cl; activation energy 24.4 ± 0.5 kcal/mol  (addition)
2. O[C@@H]1C[C@](O)(Cl)O1; activation energy 28.0 ± 0.5 kcal/mol
3. O.O=CCC(=O)Cl; activation energy 32.5 ± 0.5 kcal/mol

---

From C=O.Cl
1. OCCl; activation energy 26.7 ± 0.2 kcal/mol  (addition)

---

From Cl.O=C[N+](=O)[O-]
1. O=CCl.O=NO; activation energy 15.1 ± 0.4 kcal/mol
2. O=CN(O)OCl; activation energy 34.8 ± 0.4 kcal/mol  (addition)

---

From CC#CC=O.Cl
1. CC(Cl)=C=CO; activation energy 20.7 ± 0.4 kcal/mol  (addition)
2. C/C(Cl)=C\C=O; activation energy 42.6 ± 0.4 kcal/mol  (addition)
3. C/C=C(/Cl)C=O; activation energy 44.9 ± 0.4 kcal/mol  (addition)

---

From Cl.O=Cc1ccncc1
1. O=CC1=CC(Cl)NC=C1; activation energy 12.8 ± 0.7 kcal/mol  (addition)
2. OC(Cl)c1ccncc1; activation energy 23.1 ± 0.6 kcal/mol  (addition)
3. O/C=C1/C=CN=CC1Cl; activation energy 25.6 ± 0.7 kcal/mol  (addition)
4. O=CC1(Cl)C=CN=CC1; activation energy 50.4 ± 0.7 kcal/mol  (addition)
5. O=C[C@@H]1C=CN=C[C@H]1Cl; activation energy 60.0 ± 0.7 kcal/mol  (addition)